Lowest calculated barriers found (electronic energies, gas phase; reactants and products apart)

**CO.O=C/C=C/C(F)(F)F**

| product | barrier (kcal/mol) | reaction energy (kcal/mol) | kind |
|---|---|---|---|
| COC(/C=C\O)C(F)(F)F | 21.2 ± 0.7 | -10.2 ± 0.7 | addition |
| COC(O)/C=C/C(F)(F)F | 32.5 ± 0.7 | -13.3 ± 0.7 | addition |
| COC(CC=O)C(F)(F)F | 39.7 ± 0.7 | -17.9 ± 0.7 | addition |
| O/C=C\C(CO)C(F)(F)F | 48.8 ± 0.7 | -22.5 ± 0.7 | addition |
| O=CC(CO)CC(F)(F)F | 49.3 ± 2.1 | -28.4 ± 0.7 | addition |

---

**C/C=C/C=O.CO**

| product | barrier (kcal/mol) | reaction energy (kcal/mol) | kind |
|---|---|---|---|
| COC(C)/C=C\O | 21.9 ± 0.3 | -8.0 ± 0.3 | addition |
| C/C=C/C(O)OC | 34.9 ± 0.3 | -9.8 ± 0.3 | addition |
| CC(/C=C\O)CO | 49.9 ± 0.3 | -17.0 ± 0.3 | addition |
| CCC(C=O)OC | 60.3 ± 0.3 | -11.7 ± 0.3 | addition |

---

**CO.CO/C=C/C=O**

| product | barrier (kcal/mol) | reaction energy (kcal/mol) | kind |
|---|---|---|---|
| CO/C=C/C(O)OC | 37.6 ± 0.3 | -7.8 ± 0.3 | addition |
| COC(CC=O)OC | 40.7 ± 0.3 | -13.8 ± 0.3 | addition |
| COCC(C=O)OC | 70.4 ± 0.3 | -5.0 ± 0.3 | addition |

---

**CC(=O)N/C=C/C=O.CO**

| product | barrier (kcal/mol) | reaction energy (kcal/mol) | kind |
|---|---|---|---|
| COC(O)/C=C/NC(C)=O | 38.4 ± 0.7 | -8.3 ± 0.7 | addition |
| CC(=O)NC(/C=C\O)CO | 51.0 ± 0.7 | -12.2 ± 0.7 | addition |
| C=CNC(C)=O.COC=O | 65.7 ± 0.7 | -7.7 ± 0.7 |  |
| CC(=O)NCC(C=O)CO | 91.5 ± 0.8 | -22.6 ± 0.7 | addition |

---

**CN=[N+]=[N-].O=C/C=C\CC(=O)O**

| product | barrier (kcal/mol) | reaction energy (kcal/mol) | kind |
|---|---|---|---|
| CN1N=N[C@H](C=O)[C@@H]1CC(=O)O | 16.7 ± 0.8 | -26.3 ± 0.8 | [3+2] cycloaddition |
| CN1N=N[C@H](CC(=O)O)[C@@H]1C=O | 16.9 ± 0.8 | -25.7 ± 0.8 | [3+2] cycloaddition |
| C/N=N/N1[C@@H](C=O)[C@H]1CC(=O)O | 31.1 ± 0.9 | +7.4 ± 0.8 | [2+1] cycloaddition |
| CN1N=NC(/C=C\CC(=O)O)O1 | 32.6 ± 0.8 | +14.4 ± 0.8 | [3+2] cycloaddition |

---

**CN=[N+]=[N-].O=C/C=C\[SiH3]**

| product | barrier (kcal/mol) | reaction energy (kcal/mol) | kind |
|---|---|---|---|
| CN1N=N[C@H]([SiH3])[C@@H]1C=O | 16.0 ± 0.6 | -23.1 ± 0.6 | [3+2] cycloaddition |
| CN1N=N[C@H](C=O)[C@@H]1[SiH3] | 16.6 ± 0.6 | -23.1 ± 0.6 | [3+2] cycloaddition |
| CN1N=NOC1/C=C\[SiH3] | 23.8 ± 0.6 | +4.8 ± 0.6 | [3+2] cycloaddition |
| CN1N=NC(/C=C\[SiH3])O1 | 31.0 ± 0.6 | +14.2 ± 0.6 | [3+2] cycloaddition |
| C/N=[NH+]/[N-]C1C=CO[SiH2]1 | 37.4 ± 0.6 | -17.3 ± 0.6 |  |
| CN[SiH2]/C=C\C=O.N#N | 39.2 ± 0.6 | -90.4 ± 0.6 |  |

---

**C=COC.O=C/C=C/C(F)F**

| product | barrier (kcal/mol) | reaction energy (kcal/mol) | kind |
|---|---|---|---|
| CO[C@H]1C[C@H](C(F)F)C=CO1 | 18.9 ± 0.8 | -36.0 ± 0.8 | [4+2] cycloaddition |
| CO[C@H]1C[C@@H](C(F)F)C=CO1 | 21.6 ± 0.8 | -34.6 ± 0.8 | [4+2] cycloaddition |
| CO[C@H]1COC=C[C@@H]1C(F)F | 32.6 ± 0.8 | -27.2 ± 0.8 | [4+2] cycloaddition |
| COCCC(C=C=O)C(F)F | 40.0 ± 2.1 | -22.0 ± 0.8 | addition |
| CO[C@H](C)[C@H](C=O)C=C(F)F | 41.0 ± 0.8 | -17.0 ± 0.8 | addition |
| CO[C@H](C)[C@@H](C=C=O)C(F)F | 46.7 ± 0.8 | -23.4 ± 0.8 | addition |
| CO[C@H](C)[C@H](C=C=O)C(F)F | 47.1 ± 0.8 | -22.4 ± 0.8 | addition |
| C[C@H]1OC[C@H](C(F)F)[C@H]1C=O | 58.4 ± 0.8 | -42.1 ± 0.8 |  |
| C[C@H](C(F)F)[C@@H](C=O)CC=O | 74.1 ± 2.2 | -41.7 ± 0.8 |  |
| C=COCC(CC=O)C(F)F | 80.7 ± 0.8 | -22.0 ± 0.8 | addition |

---

**C=COC.NC/C=C/C=O**

| product | barrier (kcal/mol) | reaction energy (kcal/mol) | kind |
|---|---|---|---|
| CO[C@H]1C[C@H](CN)C=CO1 | 23.4 ± 0.7 | -30.7 ± 0.7 | [4+2] cycloaddition |
| CO[C@H]1COC=C[C@H]1CN | 32.7 ± 0.7 | -22.0 ± 0.7 | [4+2] cycloaddition |
| COCCC(C=C=O)CN | 42.4 ± 2.1 | -17.0 ± 0.7 | addition |
| C=COCC(/C=C\O)CN | 55.7 ± 0.7 | -14.6 ± 0.7 | addition |

---

**C=COC.O=C/C=C/c1ccco1**

| product | barrier (kcal/mol) | reaction energy (kcal/mol) | kind |
|---|---|---|---|
| CO[C@H]1COC=C[C@@H]1c1ccco1 | 35.5 ± 0.5 | -18.2 ± 0.5 | [4+2] cycloaddition |
| CO[C@H](C)[C@H](C=C=O)c1ccco1 | 50.7 ± 0.5 | -16.3 ± 0.5 | addition |

---

**C=COC.CP(C)/C=C/C=O**

| product | barrier (kcal/mol) | reaction energy (kcal/mol) | kind |
|---|---|---|---|
| CO[C@H]1C[C@@H](P(C)C)C=CO1 | 20.4 ± 0.8 | -28.9 ± 0.8 | [4+2] cycloaddition |
| CO[C@H](C)[C@@H](C=C=O)P(C)C | 50.7 ± 0.8 | -19.1 ± 0.8 | addition |
| C=COCC(CC=O)P(C)C | 82.9 ± 0.8 | -18.5 ± 0.8 | addition |

---

**C=COC.CC(C)(C)/C=C\C=O**

| product | barrier (kcal/mol) | reaction energy (kcal/mol) | kind |
|---|---|---|---|
| COC(C)OC=C=CC(C)(C)C | 46.9 ± 0.5 | -1.6 ± 0.5 | addition |
| C=C(OC)C(/C=C/O)C(C)(C)C | 83.8 ± 0.7 | -17.5 ± 0.5 | addition |

---

**C=COC.CS/C=C\C=O**

| product | barrier (kcal/mol) | reaction energy (kcal/mol) | kind |
|---|---|---|---|
| CO[C@H]1COC=C[C@H]1SC | 39.1 ± 0.7 | -20.9 ± 0.7 | [4+2] cycloaddition |
| COC(/C=C\SC)CC=O | 75.5 ± 0.8 | -18.3 ± 0.7 |  |